Calculated relative energies of isomers, kcal/mol (electronic energies, gas phase; best shapes found; machine-learned potential, ±0.5 kcal/mol)

isomer,energy
CC(=O)CC(O)Br,0.0
O=CCCC(O)Br,10.0
OC/C=C/C(O)Br,22.3
OC[C@@H]1C[C@]1(O)Br,29.3
O[C@H](Br)C[C@H]1CO1,30.8

---

isomer,energy
C#C/C(=N\C#N)SC=C,0.0
C=CSC#CC=C1N=N1,55.5
C=CN1N=C1C=C=C=S,56.0